Easiest reactions found, calculated (gas phase, electronic energies; reactants and products apart; ±3 kJ/mol)

reactant: C=C(S)C(F)C(=O)O
product: C/C(S)=C\F.O=C=O
reaction energy: -36 kJ/mol
barrier: 170 kJ/mol

reactant: C=C(S)C(F)C(=O)O
product: C=C1SC(=O)C1F.O
reaction energy: 86 kJ/mol
barrier: 206 kJ/mol

reactant: C=C(S)C(F)C(=O)O
product: OC1(O)CC(=S)C1F
reaction energy: 93 kJ/mol
barrier: 220 kJ/mol

reactant: C=C(S)C(F)C(=O)O
product: C=C=S.OC(O)=CF
reaction energy: 213 kJ/mol
barrier: 233 kJ/mol

reactant: C=C(S)C(F)C(=O)O
product: CC(=S)C(F)C(=O)O
reaction energy: -7 kJ/mol
barrier: 246 kJ/mol

reactant: C=C(S)C(F)C(=O)O
product: C=C(S)CF.O=C=O
reaction energy: -34 kJ/mol
barrier: 328 kJ/mol

reactant: C=C(S)C(F)C(=O)O
product: O[C@H]1OCC(=S)[C@@H]1F
reaction energy: 65 kJ/mol
barrier: 354 kJ/mol

reactant: CCC1=C(N)ONPC1
product: C=C(CC)C(N)=O.N=P
reaction energy: -74 kJ/mol
barrier: 23 kJ/mol

reactant: CN(CBO)C(F)(S)Cl
product: CN(CBO)C(F)=S.Cl
reaction energy: -25 kJ/mol
barrier: 65 kJ/mol

reactant: CN(CBO)C(F)(S)Cl
product: C[N+]1=C(Cl)S[BH-](O)C1.F
reaction energy: -37 kJ/mol
barrier: 119 kJ/mol

reactant: CN(CBO)C(F)(S)Cl
product: CN(CBO)C(=S)Cl.F
reaction energy: -15 kJ/mol
barrier: 134 kJ/mol

reactant: CN(CBO)C(F)(S)Cl
product: CN(C)C(F)(Cl)SBO
reaction energy: -63 kJ/mol
barrier: 197 kJ/mol

reactant: N=CCOCO.O/C=C/Br
product: N[C@H](COCO)[C@H](Br)C=O
reaction energy: -132 kJ/mol
barrier: 57 kJ/mol

reactant: N=CCOCO.O/C=C/Br
product: N=CCOCO.O=CCBr
reaction energy: -39 kJ/mol
barrier: 62 kJ/mol

reactant: N=CCOCO.O/C=C/Br
product: O=CC(Br)NCCOCO
reaction energy: -106 kJ/mol
barrier: 141 kJ/mol

reactant: N=CCOCO.O/C=C/Br
product: OCO/C=C/NC(Br)CO
reaction energy: -94 kJ/mol
barrier: 194 kJ/mol